Ring closure (ring of 5): 4 computed examples (electronic energies, gas phase; closed-shell steps only; from a machine-learned potential)

(barrier, reaction energy; kcal/mol)
- C=C(CNO)C(C)(C)C(C)=S → C=C1C[NH+](O)C(C)([S-])C1(C)C: 9.2 ± 0.8, -3.3 ± 0.8
- O=C=C1CC1(S)C(=O)N=S → [O-]C1=C2CC2(S)C(=[N+]=S)O1: 21.9 ± 2.1, 8.3 ± 2.1
- C=C(C=N)/N=C/C=O → C=C1C=[NH+]C(C=O)[N-]1: 26.0 ± 0.6, 18.9 ± 0.6
- C=C([SiH3])OC(=C)C(N)=S → N/C([S-])=C1\CCC([SiH3])=[O+]1: 60.0 ± 0.6, 18.9 ± 2.1